Loss of hydrogen fluoride, calculated reaction energy (gas phase, no zero-point energy; products apart; closed-shell steps only)

(reaction energy; kcal/mol)
CCC1CCC(F)=C1C | CCC1CC=C=C1C.F | 73.6 ± 0.7
CNOC(O)(F)CCON=O | CNOC(=O)CCON=O.F | 4.2 ± 0.8
CCC(F)(/C=C(/C)O)SC#N | CC/C(=C\C(C)=O)SC#N.F | 4.4 ± 0.8
CC=C=C(F)C1=C(C)CCO1 | C=CC#CC1=C(C)CCO1.F | 7.8 ± 0.8
C/C(F)=C1\NC[SiH2]N1C | C=C=C1NC[SiH2]N1C.F | 24.2 ± 0.7
COCC(F)COF | COC/C=C/OF.F | 14.4 ± 0.6
N[C@@]1(F)C=N[C@](F)(Br)C1 | F.N=C1C=NC(F)(Br)C1 | 11.8 ± 0.6
C=CC(F)(F)SS | C=CC(F)=S=S.F | 19.2 ± 0.5
CC([SiH3])CF | C=C(C)[SiH3].F | 10.8 ± 0.4
C=NC(=C(C)C)C(C)(C)F | C=NC(C(=C)C)=C(C)C.F | 14.2 ± 0.7
N=C1CN=C=C(CCF)C1F | C=CC1=C=NCC(=N)C1F.F | 9.8 ± 0.8
C=C1O[C@@]1(C)[C@H](C)F | C=CC1(C)OC1=C.F | 16.0 ± 0.6
C=C(C)/C(C#N)=C(/O)F | C=C(C)C(=C=O)C#N.F | 10.7 ± 0.6
C/C(=C\CO)C(C)(C)F | CC(C)=C(C)/C=C/O.F | 9.4 ± 0.7
[BH3-][N+]#CCC(F)(F)F | F.[BH3-][N+]#CC=C(F)F | 27.4 ± 0.6